Calculated relative energies of isomers, kJ/mol (electronic energies, gas phase; best shapes found; machine-learned potential, ±3 kJ/mol)

| isomer | energy |
|---|---|
| O=C=C(N/C=C\P)C(F)=S | 0 |
| O=C1C=C(F)S[C@H]2N[C@H]2P1 | 5 |
| O=C=C[C@]1(F)P[C@@H]2N[C@@H]2S1 | 17 |
| O=C=C=C(F)S[C@H]1N[C@H]1P | 125 |